Computed reactions, easiest found (gas phase, no zero-point energy; products apart; closed-shell steps only; from a machine-learned potential)

Start: C=C(N)C(C)N(O)/C=C\C

| product | barrier (kJ/mol) | reaction energy (kJ/mol) |
|---|---|---|
| C/C=C(/N)CC(C)/C=N\O | 168 ± 3 | -65 ± 3 |
| C/C=C(\C)N.C/C=C\N=O | 180 ± 3 | 82 ± 3 |
| C=C/C=N/C(C)C(=C)N.O | 181 ± 9 | -112 ± 3 |

Start: C#CO/N=C/C(C)=C=O

| product | barrier (kJ/mol) | reaction energy (kJ/mol) |
|---|---|---|
| C=C=O.CC(=C=O)C#N | 57 ± 3 | -256 ± 3 |

Start: [BH3-]O/C(CB(O)O)=[S+]\C

| product | barrier (kJ/mol) | reaction energy (kJ/mol) |
|---|---|---|
| C=S.[BH3-]/[O+]=C\CB(O)O | 363 ± 3 | 165 ± 3 |